Isomers by computed energy, kJ/mol (gas phase, electronic energies; best shapes found; from a machine-learned potential, ±2 kJ/mol)

C=N[C@@H]1CC[C@@H](C)O1  0
OC1CC=CCCN1  2
C=CCCC(O)N=C  59

---

CCCC(C)=C=C=O  0
CC[C@@H]1C(=C=O)[C@H]1C  14
CC/C=C(/C)C#CO  68
CCC1C(C)=C1[C]O  274

---

C=NCO/C=C(\C)S  0
C/C(S)=C1\OCN1C  10
CC(=S)C1OCN1C  23

---

CCCCSC(C)=O  0
CCC(CS)C(C)=O  23
CC[C@@H]1CS[C@]1(C)O  55